Computed reactions, easiest found (gas phase, no zero-point energy; products in contact; closed-shell steps only; ±0.4 kcal/mol)

reactant: [NH2+]=CB(O)O
product: C=[NH2+].O=BO
barrier: 73.2 kcal/mol
reaction energy: 12.0 kcal/mol

reactant: [NH2+]=CB(O)O
product: [NH3+]C1OB1O
barrier: 78.0 kcal/mol
reaction energy: 41.3 kcal/mol

reactant: [NH2+]=CB(O)O
product: [H][H].[NH+]#CB(O)O
barrier: 95.1 kcal/mol
reaction energy: 42.2 kcal/mol

---

reactant: [NH2+]=CC(=O)O
product: N=CC(O)=[OH+]
barrier: 17.7 kcal/mol
reaction energy: 13.6 kcal/mol

reactant: [NH2+]=CC(=O)O
product: [NH2+]=C=C(O)O
barrier: 61.5 kcal/mol
reaction energy: 42.3 kcal/mol

reactant: [NH2+]=CC(=O)O
product: C=[NH2+].O=C=O
barrier: 63.6 kcal/mol
reaction energy: -17.1 kcal/mol

reactant: [NH2+]=CC(=O)O
product: O.[NH2+]=C=C=O
barrier: 73.6 kcal/mol
reaction energy: 53.1 kcal/mol

reactant: [NH2+]=CC(=O)O
product: C=[NH+]C(=O)O
barrier: 93.6 kcal/mol
reaction energy: 3.8 kcal/mol